Computed reactions, easiest found (gas phase, electronic energies; products apart; ±0.3 kcal/mol)

reaction, reaction energy, barrier (kcal/mol)
COC1C(=O)C=C1O>>CO/C=C(\O)C=C=O  2.2  22.7
COC1C(=O)C=C1O>>C=O.O=C1C=C(O)C1  10.0  53.3
COC1C(=O)C=C1O>>COC1C(=O)CC1=O  0.3  71.6
COC1C(=O)C=C1O>>COCC(=O)C=C=O  -12.8  75.5
COC1C(=O)C=C1O>>COC1=C(O)C=C1O  54.4  92.9